Easiest reactions found, calculated (electronic energies, gas phase; relative to separate molecules; products in contact; machine-learned potential, ±2 kJ/mol)

product, barrier, reaction energy (kJ/mol)

Reactions of C=C(C)CC([O-])(F)F
C=C(C)/C=C(\[O-])F.F	42	-17  (loss of hydrogen fluoride)
C=C(C)CC(=O)F.[F-]	62	31  (dissociation)
C=C(C)CF.[C-]#[O+].[F-]	378	114

* * *

Reactions of BrN1C=CO1.NO/C(O)=N\O
NO[C@](O)(N=O)[C@H]1CN(Br)O1	135	-84  (addition)